Loss of nitrogen, calculated (gas phase, electronic energies; products apart; closed-shell steps only)

(barrier, reaction energy; kJ/mol)
C/N=C/P(N=N)N/C=N\N>>CN/C=P\N/C=N\N.N#N  51 ± 3  -192 ± 3
C/N=C/P(N=N)N/C=N\N>>C/N=C/[P-][NH2+]/C=N\N.N#N  51 ± 3  -41 ± 3
C/N=C/P(N=N)N/C=N\N>>C/N=C/[P-]NCN=[NH2+].N#N  136 ± 3  -42 ± 9
C#COC(O)/C(O)=C(\C)N=N>>C#COC(O)/C(O)=C/C.N#N  284 ± 3  -194 ± 3